Computed barriers for different R in [R]CC(=O)OC(C)=O (loss of ketene) (gas phase, no zero-point energy; products apart; lowest routes found; from a machine-learned potential)

R = methylsulfinyl: CC(=O)OC(=O)CS(C)=O → C=C=O.CS(=O)CC(=O)O

| R | barrier (eV) | reaction energy (eV) |
|---|---|---|
| silyl | 1.61 ± 0.02 | 1.06 ± 0.02 |
| difluoromethyl | 1.66 ± 0.03 | 1.09 ± 0.03 |
| trifluoromethyl | 1.66 ± 0.03 | 1.09 ± 0.03 |
| methylsulfonyl | 1.66 ± 0.03 | 1.13 ± 0.03 |
| methoxycarbonyl | 1.67 ± 0.02 | 1.06 ± 0.02 |
| hydroxy | 1.67 ± 0.01 | 1.09 ± 0.01 |
| cyclopropyl | 1.67 ± 0.02 | 1.10 ± 0.02 |
| 4-chlorophenyl | 1.67 ± 0.04 | 1.11 ± 0.04 |
| 4-cyanophenyl | 1.68 ± 0.05 | 1.12 ± 0.05 |
| isopropyl | 1.68 ± 0.02 | 1.11 ± 0.02 |
| cyano | 1.68 ± 0.03 | 1.16 ± 0.03 |
| cyanomethyl | 1.68 ± 0.03 | 1.08 ± 0.03 |
| allyl | 1.68 ± 0.02 | 1.10 ± 0.02 |
| acetoxy | 1.68 ± 0.02 | 1.12 ± 0.02 |
| ethyl | 1.68 ± 0.02 | 1.10 ± 0.02 |
| cyclobutyl | 1.69 ± 0.02 | 1.11 ± 0.02 |
| oxiranyl | 1.69 ± 0.02 | 1.10 ± 0.02 |
| amino | 1.69 ± 0.02 | 1.10 ± 0.02 |
| carbamoyl | 1.70 ± 0.03 | 1.08 ± 0.03 |
| trifluoromethoxy | 1.70 ± 0.04 | 1.14 ± 0.04 |
| 2-thienyl | 1.70 ± 0.04 | 1.14 ± 0.04 |
| methyl | 1.70 ± 0.01 | 1.10 ± 0.01 |
| tert-butyl | 1.70 ± 0.02 | 1.13 ± 0.02 |
| chloro | 1.70 ± 0.02 | 1.15 ± 0.02 |
| isopropenyl | 1.70 ± 0.02 | 1.11 ± 0.02 |
| mercapto | 1.71 ± 0.02 | 1.16 ± 0.02 |
| bromo | 1.71 ± 0.02 | 1.16 ± 0.02 |
| hydroxymethyl | 1.71 ± 0.02 | 1.08 ± 0.02 |
| phenoxy | 1.72 ± 0.02 | 1.10 ± 0.03 |
| aminomethyl | 1.73 ± 0.03 | 1.10 ± 0.03 |
| ethynyl | 1.73 ± 0.02 | 1.15 ± 0.02 |
| methylthio | 1.73 ± 0.03 | 1.15 ± 0.03 |
| methylsulfinyl | 1.73 ± 0.03 | 1.03 ± 0.03 |
| 4-methoxyphenyl | 1.74 ± 0.03 | 1.15 ± 0.03 |
| propynyl | 1.74 ± 0.02 | 1.16 ± 0.02 |
| methoxy | 1.74 ± 0.02 | 1.15 ± 0.02 |
| 2-hydroxyethyl | 1.74 ± 0.02 | 1.10 ± 0.02 |
| dimethylphosphino | 1.74 ± 0.03 | 1.15 ± 0.03 |
| acetyl | 1.76 ± 0.02 | 1.15 ± 0.02 |